Lowest calculated barriers found (electronic energies, gas phase; reactants and products apart; closed-shell steps only; from a machine-learned potential)

CC1=C(CNN)CC1
1. C=C(C)C(=C)CNN; Ea = 36.7 ± 0.6 kcal/mol, ΔE = -7.1 ± 0.6 kcal/mol
2. C=C1CCC1C.N=N; Ea = 51.9 ± 0.7 kcal/mol, ΔE = 16.9 ± 0.6 kcal/mol
3. C=C1CCC1=C.NN; Ea = 57.2 ± 0.6 kcal/mol, ΔE = 20.4 ± 0.6 kcal/mol
4. C[C@H]1CC[C@@]12CN2N; Ea = 69.1 ± 2.1 kcal/mol, ΔE = 7.7 ± 0.6 kcal/mol
5. C[C@]12CC[C@@H]1CNN2; Ea = 82.8 ± 0.6 kcal/mol, ΔE = 10.5 ± 0.6 kcal/mol

* * *

C#CC[C@H](F)[C@H](N)SN
1. C#CCC(F)C=N.NS; Ea = 52.8 ± 0.6 kcal/mol, ΔE = 24.5 ± 0.6 kcal/mol
2. C=C1C[C@H](F)[C@@H](SN)N1; Ea = 73.8 ± 2.1 kcal/mol, ΔE = -29.2 ± 0.6 kcal/mol

* * *

C=C(S)NCC.CPC(=O)F
1. CCNC(=S)CC(O)(F)PC; Ea = 15.2 ± 0.8 kcal/mol, ΔE = -24.9 ± 0.8 kcal/mol
2. CC/N=C(/S)CC(O)(F)PC; Ea = 30.0 ± 0.8 kcal/mol, ΔE = -7.6 ± 0.8 kcal/mol

* * *

C=C(ON)OP.NC1CPSC1
1. C[C@](N[C@H]1CPSC1)(ON)OP; Ea = 48.1 ± 0.8 kcal/mol, ΔE = -27.1 ± 0.8 kcal/mol

* * *

BOC/C(N)=C(\C=C)NO
1. BOCC(=N)C(=N)C=C.O; Ea = 23.2 ± 0.8 kcal/mol, ΔE = -24.2 ± 0.7 kcal/mol
2. NC1COBCC=C1NO; Ea = 32.9 ± 0.8 kcal/mol, ΔE = -19.2 ± 0.7 kcal/mol

* * *

COCNC(C)(C)C=O
1. C=NC(C)(C)C=O.CO; Ea = 60.1 ± 0.6 kcal/mol, ΔE = 17.5 ± 0.6 kcal/mol
2. C=O.CNC(C)(C)C=O; Ea = 70.8 ± 0.6 kcal/mol, ΔE = 15.9 ± 0.6 kcal/mol
3. C=C(C)C=O.COCN; Ea = 75.3 ± 0.7 kcal/mol, ΔE = 15.7 ± 0.6 kcal/mol
4. C=C(C)NCOC.[C-]#[O+].[H][H]; Ea = 82.2 ± 0.6 kcal/mol, ΔE = 33.7 ± 0.6 kcal/mol
5. C.CC(C)(C=O)NC=O; Ea = 100.7 ± 0.7 kcal/mol, ΔE = -19.1 ± 0.6 kcal/mol

* * *

CCC(F)C(C)(C)N
1. C/C=C\C(C)(C)N.F; Ea = 65.5 ± 0.6 kcal/mol, ΔE = 18.3 ± 0.6 kcal/mol
2. C=C(C)C(F)CC.N; Ea = 72.7 ± 0.6 kcal/mol, ΔE = 17.6 ± 0.6 kcal/mol
3. CCC(F)=C(C)C.N; Ea = 79.8 ± 0.6 kcal/mol, ΔE = 15.6 ± 0.6 kcal/mol
4. C.CCC(F)C(C)=N; Ea = 86.3 ± 2.1 kcal/mol, ΔE = 14.9 ± 0.6 kcal/mol
5. CC(C)=N.CCCF; Ea = 104.2 ± 0.6 kcal/mol, ΔE = 19.1 ± 0.6 kcal/mol

* * *

C#C/C=C(/N)F.ONC/C=C/Br
1. N[C@]1(F)C=C=C[C@@H](Br)[C@@H]1CNO; Ea = 31.4 ± 0.8 kcal/mol, ΔE = -19.6 ± 0.9 kcal/mol
2. N[C@]1(F)C=C=C[C@H](Br)[C@H]1CNO; Ea = 32.1 ± 0.8 kcal/mol, ΔE = -17.6 ± 0.8 kcal/mol
3. C#C[C@H](C(=N)F)[C@@H](Br)CCNO; Ea = 37.2 ± 0.8 kcal/mol, ΔE = -30.0 ± 0.8 kcal/mol

* * *

CCC(CC)C1=CC1
1. C=C.CCC=C1CC1; Ea = 53.1 ± 0.4 kcal/mol, ΔE = 12.8 ± 0.3 kcal/mol

* * *

CSC1=CCS[SiH2]1
1. C=C/C([SiH2][S-])=[S+]/C; Ea = 46.0 ± 0.5 kcal/mol, ΔE = 43.2 ± 0.5 kcal/mol
2. CC1CS[SiH2]C1=S; Ea = 74.0 ± 2.1 kcal/mol, ΔE = 1.9 ± 0.5 kcal/mol
3. C.S=C1C=CS[SiH2]1; Ea = 91.8 ± 0.5 kcal/mol, ΔE = 14.6 ± 0.5 kcal/mol

* * *

BrC1=CNOC1.Nc1ccsc1
1. N[C@]1([C@]2(Br)C=NOC2)C=CSC1; Ea = 24.6 ± 0.8 kcal/mol, ΔE = -23.1 ± 0.8 kcal/mol
2. NC1=C[C@H]2S[C@@H]1[C@H]1NOC[C@@]21Br; Ea = 25.0 ± 0.8 kcal/mol, ΔE = -17.7 ± 0.8 kcal/mol
3. NC1=CS[C@H]([C@@]2(Br)C=NOC2)C1; Ea = 28.5 ± 0.9 kcal/mol, ΔE = -24.9 ± 0.8 kcal/mol
4. NC1=CS[C@H]([C@]2(Br)C=NOC2)C1; Ea = 30.5 ± 0.8 kcal/mol, ΔE = -25.1 ± 0.8 kcal/mol
5. NC1=C[C@H]2S[C@@H]1[C@]1(Br)CON[C@H]21; Ea = 30.5 ± 0.8 kcal/mol, ΔE = -20.1 ± 0.8 kcal/mol
6. N=C1C=CS[C@H]1[C@]1(Br)CNOC1; Ea = 34.0 ± 0.8 kcal/mol, ΔE = -17.0 ± 0.8 kcal/mol
7. N[C@H]1C=CS[C@@H]1[C@@]1(Br)C=NOC1; Ea = 37.7 ± 0.9 kcal/mol, ΔE = -21.7 ± 0.8 kcal/mol

* * *

C=C=CCCl.N=C=C1CC1=O
1. C=C(CCCl)C1(C#N)CC1=O; Ea = 22.6 ± 0.8 kcal/mol, ΔE = -64.2 ± 0.8 kcal/mol
2. N#CC1(C/C=C\CCl)CC1=O; Ea = 22.6 ± 0.8 kcal/mol, ΔE = -63.8 ± 0.8 kcal/mol
3. C=C[C@H](CCl)[C@]1(C#N)CC1=O; Ea = 23.3 ± 0.8 kcal/mol, ΔE = -63.1 ± 0.8 kcal/mol